Calculated reaction energies (gas phase, no zero-point energy; relative to separate molecules; ±2 kJ/mol)

O/[CH:1]=C\C#[CH:2].[CH2:3]=[PH:4] → O[CH:1]1C=C=[CH:2][PH:4][CH2:3]1 ([4+2] cycloaddition): formed C1–C3, C2–P4; ΔE -89 kJ/mol

C#C/[CH:1]=C\[OH:2].[CH2:3]=[PH:4] → C#C[CH:1](C=[O:2])[PH:4][CH3:3] (addition): broken O2–H5; formed C1–P4, H5–C3; ΔE -129 kJ/mol

O/[CH:1]=C\C#[CH:2].[CH2:3]=[PH:4] → O[CH:1]1C=C=[CH:2][CH2:3][PH:4]1 ([4+2] cycloaddition): formed C1–P4, C2–C3; ΔE -77 kJ/mol

O/C=[CH:1]\C#[CH:2].[CH2:3]=[PH:4] → OC=[C:1]=C=[CH:2][PH:4][CH3:3] (addition): broken C1–H5; formed C2–P4, H5–C3; ΔE -81 kJ/mol

C#C/C=C\[OH:1].[CH2:2]=[PH:3] → C#C/C=C\[O:1][PH:3][CH3:2] (addition): broken O1–H4; formed O1–P3, H4–C2; ΔE -129 kJ/mol